N#CC[SiH2]Cl with 6 partners: lowest calculated barriers found (electronic energies, gas phase; reactants and products apart; from a machine-learned potential, ±0.5 kcal/mol)

ammonia: Cl.N#CC[SiH2]N, barrier 11.9 kcal/mol, ΔE 9.7 kcal/mol
hydrogen sulfide: N=C(S)C[SiH2]Cl, barrier 47.2 kcal/mol, ΔE -6.4 kcal/mol
phosphaethene: CPN=C=C[SiH2]Cl, barrier 23.2 kcal/mol, ΔE -16.0 kcal/mol
pyrrole: N#CC[Si@@H](Cl)[C@H]1C=CCN1, barrier 31.8 kcal/mol, ΔE -3.5 kcal/mol
silane: N#CC[SiH3].[SiH3]Cl, barrier 45.4 kcal/mol, ΔE 0.9 kcal/mol
hydrogen cyanide: C=C=N/C=N\[SiH2]Cl, barrier 35.7 kcal/mol, ΔE 8.6 kcal/mol